Computed barriers and reaction energies (gas phase, no zero-point energy; relative to the pair in contact; products in contact; machine-learned potential, ±0.7 kcal/mol)

COS(=O)(=O)[O:2][CH2:1]OC.C[O-:3] → COS(=O)([O-])=[O:2].CO[CH2:1][O:3]C (substitution at carbon): broken C1–O2; formed C1–O3; activation energy 5.4 kcal/mol; reaction energy -57.4 kcal/mol

COS(=O)(=O)[O:2][CH2:1]OC.C[O-:3] → COS(=O)([O-])=[O:2].CO[CH:1].C[OH:3] (loss of methanol): broken C1–O2, C1–H4; formed H4–O3; activation energy 6.6 kcal/mol; reaction energy -1.0 kcal/mol

COS(=O)(=O)[O:2][CH2:1][O:3][CH3:4].C[O-:5] → COS(=O)([O-])=[O:2].C[O:5][CH3:4].[CH2:1]=[O:3] (loss of formaldehyde): broken C1–O2, O3–C4; formed C4–O5; activation energy 42.2 kcal/mol; reaction energy -46.5 kcal/mol

* * *

COS(=O)(=O)[O:1][CH3:2].C[O-:3] → COS(=O)([O-])=[O:1].C[O:3][CH3:2] (substitution at carbon): broken O1–C2; formed C2–O3; activation energy 8.2 kcal/mol; reaction energy -51.2 kcal/mol

CO[S:1](=O)(=O)[O:2][CH3:3].C[O-:4] → CO[S:1](=O)[O-].C[OH:4].[O:2]=[CH2:3] (loss of formaldehyde): broken S1–O2, C3–H5; formed H5–O4; activation energy 29.7 kcal/mol; reaction energy -24.0 kcal/mol

CO[S:1](=O)(=O)OC.C[O-:2] → CO[S:1](=O)([O-])(OC)[O:2]C (addition): formed S1–O2; activation energy 33.5 kcal/mol; reaction energy +10.5 kcal/mol